Computed reactions and their energies (gas phase, no zero-point energy; relative to separate molecules; products apart, ions in contact; closed-shell steps only; machine-learned potential)

reactant: FC(F)(F)C1C[OH+]1
product: F.F[C+](F)C1CO1
reaction energy: 20.2 ± 0.5 kcal/mol

reactant: FC(F)(F)C1C[OH+]1
product: CC(=[OH+])C(F)(F)F
reaction energy: -24.7 ± 0.5 kcal/mol

reactant: FC(F)(F)C1C[OH+]1
product: OC(CF)[C+](F)F
reaction energy: 10.5 ± 0.5 kcal/mol

reactant: FC(F)(F)C1C[OH+]1
product: FC1C[OH+]C1(F)F
reaction energy: 1.9 ± 0.5 kcal/mol

reactant: FC(F)(F)C1C[OH+]1
product: [OH+]=CCC(F)(F)F
reaction energy: -25.2 ± 0.5 kcal/mol

reactant: C=C(CF)ON.Cc1nc(=O)os1
product: C=C(CF)ONC1(C)NC(=O)OS1
reaction energy: -13.3 ± 0.9 kcal/mol

reactant: C=C(CF)ON.Cc1nc(=O)os1
product: CC1=NC(O)(C/C(=C\F)ON)OS1
reaction energy: 1.0 ± 0.9 kcal/mol

reactant: C=C(CF)ON.Cc1nc(=O)os1
product: C=C(CF)ONC1(O)N=C(C)SO1
reaction energy: -1.2 ± 0.9 kcal/mol

reactant: CN.CO
product: C=N.CO.[H][H]
reaction energy: 33.2 ± 0.3 kcal/mol

reactant: CN.CO
product: CNC.O
reaction energy: -7.8 ± 0.3 kcal/mol

reactant: CN.CO
product: COC.N
reaction energy: -1.2 ± 0.3 kcal/mol

reactant: CN.CO
product: CCN.O
reaction energy: -16.1 ± 0.3 kcal/mol

reactant: C[C@@H]1ON(C)[C@H](P)[C@@]1(C)CF
product: C=N[C@H](P)[C@@](C)(CF)[C@H](C)O
reaction energy: -19.9 ± 0.8 kcal/mol

reactant: COC(=S)Cc1ccccc1
product: COC(=S)/C=C1\C=CC=CC1
reaction energy: 29.0 ± 0.8 kcal/mol

reactant: COC(=S)Cc1ccccc1
product: COC(=S)/C=C1/C=CC=CC1
reaction energy: 25.9 ± 0.8 kcal/mol

reactant: C#N.OCc1ccco1
product: OC[C@@]12C=C[C@@H](N=C1)O2
reaction energy: 12.6 ± 0.6 kcal/mol

reactant: C#N.OCc1ccco1
product: N=CC1C=CO/C1=C\O
reaction energy: 4.2 ± 0.6 kcal/mol

reactant: C#N.OCc1ccco1
product: N#CC1(CO)C=CCO1
reaction energy: -6.9 ± 0.6 kcal/mol

reactant: C#N.OCc1ccco1
product: N#C[C@@H]1C=C[C@@H](CO)O1
reaction energy: -6.3 ± 0.6 kcal/mol

reactant: BO.Nc1ccc(CO)cc1
product: NC1=CCC(BO)(CO)C=C1
reaction energy: 0.7 ± 0.8 kcal/mol

reactant: BO.Nc1ccc(CO)cc1
product: NC1(BO)C=CC(CO)=CC1
reaction energy: 4.1 ± 0.8 kcal/mol

reactant: BO.Nc1ccc(CO)cc1
product: N[C@]1(BO)C=C[C@H](CO)C=C1
reaction energy: 5.5 ± 0.8 kcal/mol

reactant: BO.Nc1ccc(CO)cc1
product: BOC1(CO)C=CC(N)=CC1
reaction energy: 20.1 ± 0.8 kcal/mol

reactant: N#CCOC(=S)COC(F)(F)F
product: N#CCSC(=O)COC(F)(F)F
reaction energy: -15.3 ± 0.8 kcal/mol

reactant: N#CCOC(=S)COC(F)(F)F
product: C=C=NSC(=O)COC(F)(F)F
reaction energy: 19.4 ± 0.8 kcal/mol

reactant: N#CCOC(=S)COC(F)(F)F
product: N#CCO/C(S)=C\OC(F)(F)F
reaction energy: 16.7 ± 0.8 kcal/mol

reactant: N#CCOC(=S)COC(F)(F)F
product: N#C/C=[O+]\C([S-])COC(F)(F)F
reaction energy: 53.8 ± 2.2 kcal/mol

reactant: N#CCOC(=S)COC(F)(F)F
product: FC(F)(F)OC=C=S.N#CCO
reaction energy: 38.5 ± 0.8 kcal/mol

reactant: N#CCOC(=S)COC(F)(F)F
product: N#CCOCC(=S)OC(F)(F)F
reaction energy: 9.5 ± 0.8 kcal/mol

reactant: N#CCOC(=S)COC(F)(F)F
product: FC(F)(F)OCC1(S)N=C=CO1
reaction energy: 71.9 ± 2.2 kcal/mol

reactant: O=C(O)CC1C[OH+]1
product: OC1COC(=[OH+])C1
reaction energy: -17.8 ± 0.3 kcal/mol

reactant: O=C(O)CC1C[OH+]1
product: OCC1CC(=[OH+])O1
reaction energy: 0.7 ± 0.3 kcal/mol

reactant: O=C(O)CC1C[OH+]1
product: OC(=[OH+])CC1CO1
reaction energy: 0.1 ± 0.3 kcal/mol

reactant: O=C(O)CC1C[OH+]1
product: [O+]#CCC(O)CO
reaction energy: 5.4 ± 0.3 kcal/mol

reactant: Br.COC(=O)CO
product: COC(O)(Br)CO
reaction energy: 4.3 ± 0.6 kcal/mol

reactant: Br.COC(=O)CO
product: CO.O=C(Br)CO
reaction energy: 13.5 ± 0.5 kcal/mol

reactant: Br.COC(=O)CO
product: COC(=O)CBr.O
reaction energy: -4.4 ± 0.6 kcal/mol

reactant: C=CCCOC(C)=S
product: C=CC=C.CC(=O)S
reaction energy: 9.7 ± 0.6 kcal/mol

reactant: C=CCCOC(C)=S
product: CC1OCC=CCS1
reaction energy: 1.5 ± 0.6 kcal/mol

reactant: C=CCCOC(C)=S
product: CC1(S)CC=CCO1
reaction energy: -6.3 ± 0.6 kcal/mol

reactant: C=CCCOC(C)=S
product: C=C1OCCCCS1
reaction energy: -1.4 ± 0.6 kcal/mol

reactant: C=CCCOC(C)=S
product: C=CCCOC(=C)S
reaction energy: 17.9 ± 0.6 kcal/mol

reactant: C=CCCOC(C)=S
product: CC(=O)SCC1CC1
reaction energy: -7.1 ± 0.6 kcal/mol

reactant: C=CCCOC(C)=S
product: C=C1CCOC1(C)S
reaction energy: -4.2 ± 0.6 kcal/mol

reactant: CC1=C=C[C@@](C)(O)[C@H]([SiH3])N1
product: CC#C/C=C(\C)O.N=C[SiH3]
reaction energy: 9.0 ± 0.7 kcal/mol

reactant: CC1=C=C[C@@](C)(O)[C@H]([SiH3])N1
product: C=C1C=C=C(C)NC1[SiH3].O
reaction energy: 17.2 ± 0.7 kcal/mol

reactant: CC1=C=C[C@@](C)(O)[C@H]([SiH3])N1
product: CC1=N[C@@H]([SiH3])[C@](C)(O)C=C1
reaction energy: -43.7 ± 0.7 kcal/mol

reactant: CC1=C=C[C@@](C)(O)[C@H]([SiH3])N1
product: C=C=C=C[C@@](C)(O)[C@@H](N)[SiH3]
reaction energy: 2.5 ± 0.7 kcal/mol